Substitution at carbon: 5 computed examples (electronic energies, gas phase; relative to separate molecules; closed-shell steps only; from a machine-learned potential)

(barrier; kcal/mol)
CS(=O)(=O)CO.NN → C[NH2+]N.O=S([O-])CO: 73 ± 1
NN.OCCl → N[NH2+]CO.[Cl-]: 32 ± 1
C#[N+][O-].CSCO → C#[N+]OCO.C[S-]: 85 ± 2
C=[N+]=[N-].CO → N#N.[CH2-][OH+]C: 29 ± 1
CSCO.O=[N+]([O-])O → CO[N+](=O)O.OC[S-]: 72 ± 2